Isomers by computed energy, kJ/mol (electronic energies, gas phase; best shapes found; from a machine-learned potential)

isomer,energy
O=C(O)C(O)=C=S,0
O=C=C(O)C(O)=S,26 ± 2
O=C=C(O)C(=O)S,32 ± 2
O=C1SC(O)=C1O,39 ± 2
O=CC12O[S+]1[C-]2O,150 ± 2

isomer,energy
C=CC(CC=O)CCO,0
C=COC/C=C/CCO,59 ± 2
C=COCCC1CCO1,92 ± 2
OCC[C@H]1C[C@@H]2OC[C@H]12,101 ± 2

isomer,energy
CO/C(F)=C\C(N)CN=O,0
CO/C(=C/C(N)CF)N=O,2 ± 9
CO[C@](F)(N=O)[C@@H]1C[C@H]1N,2 ± 3

isomer,energy
C/C(=N/N)OP(O)C[SiH2]S,0
NNC1CS[SiH2]CP(O)O1,16 ± 3
C=C(NN)OP(O)C[SiH2]S,65 ± 3
CC1(OP(O)C[SiH2]S)NN1,66 ± 3
C=C([N-]N)[OH+]P(O)C[SiH2]S,326 ± 3

isomer,energy
C/C(=C/F)C/C=N/O,0
C=C(CF)C/C=N/O,11 ± 2
CC1(CF)C/C1=N/O,81 ± 2
C[C@]1(CF)C[C@@H]1N=O,83 ± 2

isomer,energy
C=COC(/C=C/C(C)=O)OC(F)(F)F,0
C=COC(C/C=C\C=O)OC(F)(F)F,20 ± 4
O=CC[C@@H](/C=C/OC(F)(F)F)[C@@H]1CO1,66 ± 4
C=CO[C@H](/C=C/[C@@H]1CO1)OC(F)(F)F,120 ± 4
C=COC(C=C=CCO)OC(F)(F)F,126 ± 4

isomer,energy
O[C@H]1OCC[C@@H]1C=S,0
O=CCC(S)/C=C/O,30 ± 2
C=COC(O)/C=C\S,83 ± 2

isomer,energy
CP(C)/C=C\C(CF)CC=O,0
CP(C)/C=C/C(CF)CC=O,6 ± 3
C=COC(/C=C/CF)P(C)C,82 ± 3
C/C=[O+]\[C-](/C=C/CF)P(C)C,242 ± 3

isomer,energy
O=CCC/C=C/[N+](=O)[O-],0
C=C[C@H]1O[C@@H]2CON1O2,52 ± 3
C=C[C@H]1O[C@H]2CON1O2,55 ± 3
C=COC(C=C)ON=O,62 ± 3
C=COC(C=C)[N+](=O)[O-],67 ± 3
C=CO/C=C\CON=O,72 ± 3
C=CO/C=C/CON=O,72 ± 3

isomer,energy
O=CCC(Br)/C=C/CCl,0
O=CCC(Br)/C=C\CCl,2 ± 3
C=COC(/C=C\Br)CCl,78 ± 3